Loss of hydrogen, calculated barrier (electronic energies, gas phase; closed-shell steps only; ±0.4 kcal/mol)

(barrier; kcal/mol)
CC(C)(C#CO)CO | CC(C)(C#CO)C=O.[H][H] | 91.1
OC12[BH2-][NH+]1C2 | O=C1BNC1.[H][H] | 40.0
CC(C)C(C)(C)[SiH3] | CC(C)C1(C)C[SiH2]1.[H][H] | 90.9
N[C@@H]1O[C@H]1F | N=CC(=O)F.[H][H] | 48.1
CC(N)CSO | CC(=N)CSO.[H][H] | 103.6
CC(Br)/C=C(\O)Br | C/C(Br)=C/C(=O)Br.[H][H] | 63.1